Calculated reactions, lowest barriers found (gas phase, no zero-point energy; products apart; from a machine-learned potential)

C=C=C(OC=O)C(C)C=C
* C=CC(C)C#CC.O=C=O, reaction energy -105 ± 2 kJ/mol, barrier 218 ± 2 kJ/mol  (loss of carbon dioxide)
* C=C=C=C(C)C=C.O=CO, reaction energy 50 ± 2 kJ/mol, barrier 236 ± 2 kJ/mol  (loss of formic acid)
* C=CC(C)C1=CC1.O=C=O, reaction energy -12 ± 2 kJ/mol, barrier 311 ± 2 kJ/mol  (loss of carbon dioxide)
* C#CC(=O)C(C)C=C.C=O, reaction energy 117 ± 2 kJ/mol, barrier 316 ± 2 kJ/mol  (loss of formaldehyde)
* C=C1C[C@H](C=O)[C@H](C)C1=O, reaction energy -161 ± 2 kJ/mol, barrier 318 ± 2 kJ/mol
* C#C[C@]1([C@H](C)C=C)O[C@H]1O, reaction energy 100 ± 2 kJ/mol, barrier 353 ± 9 kJ/mol